Calculated reactions, lowest barriers found (gas phase, no zero-point energy; products apart; closed-shell steps only)

product, barrier, reaction energy (kJ/mol)

Start: C=CCN/C=C/C(C)C
C=CCC(C=N)C(C)C	151 ± 3	-25 ± 3
C=CC/N=C/CC(C)C	278 ± 3	-15 ± 3
CC(C)C1CC=CNC1	299 ± 3	-90 ± 3
CC(C)[C@@H]1C=NC[C@@H]1C	301 ± 3	-87 ± 3
Start: C=NNC1CC=CN=C1C#N
N#C[C@@]12N=C[C@H]3C[C@@H]1NN2C3	156 ± 3	+1 ± 3
C=NNC1=C(C#N)N=CCC1	162 ± 3	-46 ± 3
CN=N.N#Cc1ccccn1	167 ± 3	-45 ± 3
C=NN[C@@H]1C=CC=N[C@@H]1C#N	179 ± 3	+8 ± 3
C=NN[C@@H]1C=CC=N[C@H]1C#N	195 ± 3	+7 ± 3
C=N[N-]C1CCC=[N+]=C1C#N	199 ± 3	+166 ± 9
Start: CCC(=O)C(C)CNC
C=CC(=O)CC.CNC	299 ± 3	+109 ± 3
CC/C(O)=C(\C)CNC	300 ± 3	+28 ± 3
C/C=C(\O)C(C)CNC	316 ± 3	+30 ± 3
C=CCNC.CCC=O	355 ± 3	+133 ± 3
CC=C=O.CCCNC	370 ± 3	+130 ± 3
CC.CNCC(C)=C=O	371 ± 3	+122 ± 3
C=NC.CCC(=O)CC	425 ± 3	+80 ± 3
Start: S=C1CC2=C1C2
C=C1CC1=C=S	39 ± 2	-206 ± 2
Start: CC/C=C\C1NC1=O
CCC1C=CC(=N)O1	116 ± 9	-149 ± 2
CCC=C=CC(=N)O	171 ± 2	-56 ± 2
C/C=C\C=C\C(N)=O	217 ± 2	-166 ± 2
CC/C=C\C(=N)C=O	262 ± 2	-74 ± 2
Start: CC(N)CC(O)(O)CF
CC(N)CC(=O)CF.O	193 ± 3	+35 ± 3
CC(N)/C=C(\O)CF.O	268 ± 3	+75 ± 3
CC(N)/C=C(/O)CF.O	290 ± 3	+83 ± 3
CC(N)C/C(O)=C\F.O	331 ± 3	+69 ± 3
CC(C)N.O=C(O)CF	338 ± 3	+8 ± 3
CC(N)CC(=O)O.CF	355 ± 3	-10 ± 3
C.N=CCC(O)(O)CF	359 ± 9	+56 ± 3
Start: C=C[C@@H](CCO)N/C=C/[C@@H]1CO1
C=CC(CCO)N/C=C/CC=O	197 ± 9	-76 ± 4
C(=C\C1CO1)/NC1CCOCC1	288 ± 4	-52 ± 4
Start: B[Si]1(N)CCOC1
B[C@@H]1COC[Si@H]1N	125 ± 2	-61 ± 2
B[Si](N)(C=C)CO	299 ± 2	+43 ± 2